Loss of acetaldehyde: 9 computed examples (electronic energies, gas phase; closed-shell steps only)

barrier in kcal/mol
C=COC1(O)C=C1 | CC=O.O=C1C=C1 | 33.1 ± 0.3
C=COC(S)(CN)OC | CC=O.CO/C(S)=C\N | 45.1 ± 0.7
CCO[C@@H](C)N[C@](C)(N)CC | CC=O.CCNC(C)(N)CC | 74.8 ± 0.8
CCOC(=C=C=S)NCl | CC=O.S=CC#CNCl | 64.6 ± 0.7
C=COC(S)(CN)OC | CC=O.COC(=S)CN | 26.9 ± 0.6
CC(O)(F)CC=O | CC(=O)F.CC=O | 88.2 ± 0.5
CO[C@@H](C)[C@](C)(CO)[C@H](C)O | CC=O.CO[C@@H](C)[C@H](C)CO | 93.5 ± 0.4
CCO[C@@](C)(CN)[C@H](C)F | CC=O.C[C@H](F)[C@H](C)CN | 86.7 ± 2.1
C=COC(S)(CN)OC | CC=O.CO/C(S)=C/N | 46.6 ± 0.6